Computed reactions, easiest found (gas phase, electronic energies; closed-shell steps only; ±0.03 eV)

**N[SiH2]C[C@H]1CNC[C@H]1N**
* N=CCNCCC[SiH2]N, barrier 4.24 eV, reaction energy 0.50 eV
* CNCC(C=N)C[SiH2]N, barrier 4.29 eV, reaction energy 0.55 eV